Loss of ethylene: 12 computed examples (gas phase, electronic energies; products apart; closed-shell steps only)

(barrier, reaction energy; kcal/mol)
- O=C=C=NCP1CC1 → C=C.[O-]C1=PC[N+]#C1: 34.0 ± 2.1, 34.2 ± 2.1
- CCP(Br)C(=O)C1CC1 → C=C.CCP(Br)C=C=O: 71.5 ± 0.7, 17.4 ± 0.6
- C=NC(CC)(CO)CBr → C/N=C(\CO)CBr.C=C: 60.8 ± 0.6, 27.2 ± 0.6
- CCOC1(C)CCC=C1C → C=C.CC1=CCCC1(C)O: 72.5 ± 0.4, 17.7 ± 0.4
- CC[C@H](C)[C@@H](P)CC → C=C.CCC(P)CC: 114.0 ± 0.6, 26.1 ± 0.6
- CCN=C1CCCCC1 → C=C.N=C1CCCCC1: 72.5 ± 0.7, 20.0 ± 0.6
- CCC(/C=C/S)N=N → C=C.N/N=C/C=C/S: 49.2 ± 0.6, 18.6 ± 0.6
- B/C(S)=C(/C)CCC → C=C.C=C(C)C1[BH2-][SH+]1: 59.3 ± 0.6, 25.9 ± 0.6
- CCOC#CON1[SiH2]C1C → C=C.CC1[SiH2]N1OC=C=O: 33.9 ± 0.7, -12.8 ± 0.7
- CCOC(C)(C)/C=C/CP → C=C.CC(C)(O)/C=C/CP: 70.4 ± 0.7, 16.4 ± 0.7
- C=NC(CC)CSBC → C=C.CBSC/C=N/C: 57.2 ± 0.6, 24.7 ± 0.6
- C=C(C)C(C#CC)(CC)[SiH2]C → C=C.CC#CC([SiH2]C)=C(C)C: 54.3 ± 0.8, 19.6 ± 0.8